Lowest calculated barriers found (electronic energies, gas phase; machine-learned potential)

Start: C=C1NCOC1S
  C[C@@]12NCO[C@@H]1S2   barrier 32 ± 1 kcal/mol; ΔE = -4 ± 1 kcal/mol
  C=C(C=S)NCO   barrier 42 ± 1 kcal/mol; ΔE = 2 ± 1 kcal/mol
  S[C@@]12C[C@@H]1OCN2   barrier 64 ± 1 kcal/mol; ΔE = 14 ± 1 kcal/mol
  S/C=C1/COCN1   barrier 69 ± 2 kcal/mol; ΔE = 0 ± 1 kcal/mol
  C=NC(=C)C(O)S   barrier 70 ± 1 kcal/mol; ΔE = 9 ± 1 kcal/mol
  C/C(=C/S)NC=O   barrier 74 ± 1 kcal/mol; ΔE = -21 ± 1 kcal/mol
  C/C(=C\S)NC=O   barrier 76 ± 2 kcal/mol; ΔE = -18 ± 1 kcal/mol